Computed reactions, easiest found (gas phase, electronic energies; machine-learned potential, ±2 kJ/mol)

# C=C(Cl)/C(F)=N\C=O
1. FC1=C(Cl)COC=N1; ΔE -2 kJ/mol, barrier 101 kJ/mol
2. C/C(Cl)=C(/F)N=C=O; ΔE -60 kJ/mol, barrier 137 kJ/mol
3. F[C@@]12C[C@]1(Cl)OC=N2; ΔE 53 kJ/mol, barrier 216 kJ/mol
4. O=CN1CC(Cl)=C1F; ΔE 77 kJ/mol, barrier 228 kJ/mol
5. O/C=N\C1(F)C=C1Cl; ΔE 148 kJ/mol, barrier 241 kJ/mol